Calculated reaction energies (gas phase, no zero-point energy; products apart; machine-learned potential, ±0.6 kcal/mol)

**FCC1(S)CCC1=C=S**

| product | reaction energy (kcal/mol) |
|---|---|
| FCC(=S)CCC#CS | 7.7 |
| FCC(=S)CCC=C=S | -5.0 |
| F/C=C(/S)CCC#CS | 8.9 |
| F.S=C=C1CCC(=S)C1 | -12.2 |
| CCC(=C=S)C(=S)CF | -12.9 |